Reactions found by calculation (gas phase, electronic energies; relative to separate molecules; products apart, ions in contact; closed-shell steps only; machine-learned potential)

CSCC/C(C)=C(/C)N[CH2:1][Cl:2] → CSCC/C(C)=C(/C)[NH+]=[CH2:1].[Cl-:2] (dissociation): broken C1–Cl2; reaction energy 36 ± 3 kJ/mol, activation energy 99 ± 3 kJ/mol

CSCC/C(C)=C(/C)[NH:1][CH2:2][Cl:3] → CSCC/C(C)=C(/C)[N:1]=[CH2:2].[ClH:3] (loss of hydrogen chloride): broken N1–H4, C2–Cl3; formed Cl3–H4; reaction energy 73 ± 3 kJ/mol, activation energy 119 ± 3 kJ/mol

CS[CH2:1][CH2:2]/C(C)=C(/C)[NH:3]CCl → CC(/C(C)=[N:3]/CCl)=[CH2:2].CS[CH3:1] (fragmentation): broken C1–C2, N3–H4; formed C1–H4; reaction energy 85 ± 3 kJ/mol, activation energy 284 ± 3 kJ/mol

N#C[C@@:1]([C@H](N)[C@H]1CN1)([NH2:2])[Cl:3] → N#C[C:1]([C@H](N)[C@H]1CN1)=[NH:2].[ClH:3] (loss of hydrogen chloride): broken C1–Cl3, N2–H4; formed Cl3–H4; reaction energy 60 ± 3 kJ/mol, activation energy 143 ± 3 kJ/mol

N#C[C@@](N)(Cl)[C@H](N)[C@@H:1]1N[CH2:2]1 → N#C[C@@](N)(Cl)[C@H](N)/[CH:1]=[NH+]/[CH2-:2] (ring opening): broken C1–C2; reaction energy 89 ± 3 kJ/mol, activation energy 208 ± 3 kJ/mol

N[C@H]([C@H]1C[NH:3]1)[C@](N)(Cl)[C:2]#[N:1] → N[C@@H]1[C@H]2C[N:3]2[C:2](=[NH:1])[C@@]1(N)Cl (rearrangement): broken N3–H4; formed N1–H4, C2–N3; reaction energy -16 ± 3 kJ/mol, activation energy 299 ± 3 kJ/mol

N#C[C@@](N)(Cl)[C@H](N)[C@H:1]1[CH2:2][NH:3]1 → N#C[C@@](N)(Cl)[C@H](N)/[CH:1]=[N:3]/[CH3:2] (rearrangement): broken C1–C2, N3–H4; formed C2–H4; reaction energy -33 ± 3 kJ/mol, activation energy 300 ± 3 kJ/mol

N[C@@:2](Cl)(C#[N:1])[C@H:3](N)[C@H:4]1CN1 → N/[CH:3]=[C:4]1\CN1.N[C:2](Cl)=C=[NH:1] (fragmentation): broken C2–C3, C4–H5; formed N1–H5; reaction energy 287 ± 3 kJ/mol, activation energy 328 ± 3 kJ/mol

N[C@](Cl)([C@@H]([C@H]1CN1)[NH2:3])[C:2]#[N:1] → N[C@]1(Cl)[C@@H]([C@H]2CN2)[NH:3][C:2]1=[NH:1] (rearrangement): broken N3–H4; formed N1–H4, C2–N3; reaction energy 53 ± 3 kJ/mol, activation energy 371 ± 3 kJ/mol

CC[O:1][CH2:2][NH:3]C1CC1 → C1CC1[N:3]=[CH2:2].CC[OH:1] (loss of ethanol): broken O1–C2, N3–H4; formed O1–H4; reaction energy 59 ± 2 kJ/mol, activation energy 248 ± 2 kJ/mol

C1CC1NC[O:3][CH2:2][CH3:1] → C1CC1NC[OH:3].[CH2:1]=[CH2:2] (loss of ethylene): broken C1–H4, C2–O3; formed O3–H4; reaction energy 72 ± 2 kJ/mol, activation energy 303 ± 2 kJ/mol

CCOC[NH:1]C1C[CH2:2]1 → CCOC[NH2+:1]C1C[CH-:2]1 ([1,3] hydrogen shift): broken C2–H3; formed N1–H3; reaction energy 300 ± 2 kJ/mol, activation energy 320 ± 2 kJ/mol

C[CH2:1][O:2][CH2:3]NC1CC1 → C1CC1N[CH:3]=[O:2].C[CH3:1] (loss of ethane): broken C1–O2, C3–H4; formed C1–H4; reaction energy -51 ± 2 kJ/mol, activation energy 407 ± 9 kJ/mol

CC[C:1]1([Cl:2])NCCCO1 → CC[C:1]1=[NH+]CCCO1.[Cl-:2] (dissociation): broken C1–Cl2; reaction energy -7 ± 3 kJ/mol, activation energy 35 ± 3 kJ/mol

C[CH2:1][C:2]1(Cl)NCCC[O:3]1 → C/[CH:1]=[C:2](\Cl)NCCC[OH:3] (rearrangement): broken C1–H4, C2–O3; formed O3–H4; reaction energy 91 ± 3 kJ/mol, activation energy 292 ± 3 kJ/mol

CC[C:1]1(Cl)[NH:2]CCC[O:3]1 → CC/[C:1](Cl)=[N:2]\CCC[OH:3] (rearrangement): broken C1–O3, N2–H4; formed O3–H4; reaction energy 62 ± 3 kJ/mol, activation energy 295 ± 3 kJ/mol

CCC1(Cl)OC[CH2:3][CH2:2][NH:1]1 → CCC(Cl)(OC[CH:3]=[CH2:2])[NH2:1] (rearrangement): broken N1–C2, C3–H4; formed N1–H4; reaction energy 84 ± 3 kJ/mol, activation energy 358 ± 3 kJ/mol

C1CC1C[CH:1]([OH:2])[NH2:3] → C1CC1C[CH:1]=[O:2].[NH3:3] (loss of ammonia): broken C1–N3, O2–H4; formed N3–H4; reaction energy 46 ± 2 kJ/mol, activation energy 176 ± 2 kJ/mol

C1CC1C[CH:1]([OH:2])[NH2:3] → C1CC1C[CH:1]=[NH:3].[OH2:2] (loss of water): broken C1–O2, N3–H4; formed O2–H4; reaction energy 56 ± 2 kJ/mol, activation energy 230 ± 2 kJ/mol

N[CH:1]([OH:2])[CH2:3]C1CC1 → N/[CH:1]=[CH:3]/C1CC1.[OH2:2] (loss of water): broken C1–O2, C3–H4; formed O2–H4; reaction energy 63 ± 2 kJ/mol, activation energy 255 ± 2 kJ/mol

N[CH:1](CC1CC1)[OH:2] → N[C:1](CC1CC1)=[O:2].[H:3][H:4] (loss of hydrogen): broken C1–H3, O2–H4; formed H3–H4; reaction energy 32 ± 2 kJ/mol, activation energy 327 ± 2 kJ/mol

N[CH:1]([OH:2])[CH2:3]C1CC1 → C1CC1[CH3:3].N[CH:1]=[O:2] (fragmentation): broken C1–C3, O2–H4; formed C3–H4; reaction energy 0 ± 2 kJ/mol, activation energy 336 ± 2 kJ/mol

COP(OC)O[CH2:1][CH2:2][F:3] → COP(OC)O[CH:1]=[CH2:2].[FH:3] (loss of hydrogen fluoride): broken C1–H4, C2–F3; formed F3–H4; reaction energy 43 ± 3 kJ/mol, activation energy 278 ± 3 kJ/mol

CO[P:3](OC)[O:2][CH2:1]CF → CO[PH:3]OC.FC[CH:1]=[O:2] (fragmentation): broken C1–H4, O2–P3; formed P3–H4; reaction energy 170 ± 3 kJ/mol, activation energy 287 ± 3 kJ/mol

COP(OC)[O:2][CH2:1][CH2:3]F → COP(OC)[OH:2].F[CH:3]=[CH2:1] (fragmentation): broken C1–O2, C3–H4; formed O2–H4; reaction energy 56 ± 3 kJ/mol, activation energy 304 ± 3 kJ/mol

CO[P:1](OCCF)[O:2][CH3:3] → CO[PH:1]OCCF.[O:2]=[CH2:3] (loss of formaldehyde): broken P1–O2, C3–H4; formed P1–H4; reaction energy 181 ± 3 kJ/mol, activation energy 367 ± 3 kJ/mol

C[C@H]1[C@@](C)(O)C(=[CH2:1])[O:2][P:3]1[CH3:4] → C[C@@H]([C@@](C)(O)C([CH3:1])=[O:2])[P:3]=[CH2:4] (rearrangement): broken O2–P3, C4–H5; formed C1–H5; reaction energy 83 ± 3 kJ/mol, activation energy 219 ± 3 kJ/mol

C[C@@H]1P(C)O[C:2](=[CH2:1])[C@]1(C)[OH:3] → C[C@@H]1P(C)O[C@@:2]2([CH3:1])[C@]1(C)[O:3]2 (rearrangement): broken O3–H4; formed C1–H4, C2–O3; reaction energy 13 ± 3 kJ/mol, activation energy 226 ± 3 kJ/mol

C[C@@H]1P(C)[O:3][C:2](=[CH2:1])[C@]1(C)O → C[C@H](P(C)[OH:3])[C@@](C)(O)[C:2]#[CH:1] (rearrangement): broken C1–H4, C2–O3; formed O3–H4; reaction energy 121 ± 3 kJ/mol, activation energy 365 ± 3 kJ/mol

C=[C:1]1OP(C)[C@@H](C)[C@@:2]1(C)[OH:3] → C=[CH:1]OP(C)C(C)[C:2](C)=[O:3] (rearrangement): broken C1–C2, O3–H4; formed C1–H4; reaction energy 26 ± 3 kJ/mol, activation energy 366 ± 3 kJ/mol

C=C1OP(C)[C@@H:1](C)[C@@:2]1(C)[OH:3] → C=C(OP(C)[CH2:1]C)[C:2](C)=[O:3] (rearrangement): broken C1–C2, O3–H4; formed C1–H4; reaction energy 25 ± 3 kJ/mol, activation energy 370 ± 3 kJ/mol

C=C1OP(C)[C@@H](C)[C@@:1]1([CH3:2])[OH:3] → C=C1OP(C)C(C)[C:1]1=[O:3].[CH4:2] (loss of methane): broken C1–C2, O3–H4; formed C2–H4; reaction energy 28 ± 3 kJ/mol, activation energy 396 ± 3 kJ/mol

C[C:1](c1ccc(C#N)cc1)([OH:2])[NH2:3] → C[C:1](c1ccc(C#N)cc1)=[NH:3].[OH2:2] (loss of water): broken C1–O2, N3–H4; formed O2–H4; reaction energy 39 ± 4 kJ/mol, activation energy 226 ± 4 kJ/mol

N#Cc1ccc([C:1](N)([OH:2])[CH3:3])cc1 → N#Cc1ccc([C:1](N)=[O:2])cc1.[CH4:3] (loss of methane): broken C1–C3, O2–H4; formed C3–H4; reaction energy -21 ± 4 kJ/mol, activation energy 321 ± 4 kJ/mol

C/[CH:3]=C/C=[C:4]=S.ClCC1[CH:1]=[C:2]1Br → C[C@H:3]1C=C[C:4](=S)[C@@H:1]2[C@@H](CCl)[C@@:2]21Br ([4+2] cycloaddition): formed C1–C4, C2–C3; reaction energy -331 ± 4 kJ/mol, activation energy 59 ± 4 kJ/mol

C/[CH:3]=C/C=[C:4]=S.ClCC1[CH:1]=[C:2]1Br → C[C@@H:3]1C=C[C:4](=S)[C@@:2]2(Br)[C@H](CCl)[C@H:1]21 ([4+2] cycloaddition): formed C1–C3, C2–C4; reaction energy -327 ± 4 kJ/mol, activation energy 61 ± 4 kJ/mol

CC[BH:1][SH:2].O=C(F)[N:3]1C=[N:4]1 → CC[BH-:1]1[N:3](C(=O)F)C=[N+:4]1[SH:2] (two become one): broken B1–S2, N3–N4; formed B1–N3, B1–N4, S2–N4; reaction energy -293 ± 3 kJ/mol, activation energy 12 ± 3 kJ/mol

CCB[SH:1].F[C:3](N1C=N1)=[O:2] → CCB[S:1][C:3](F)(N1C=N1)[OH:2] (addition): broken S1–H4; formed S1–C3, H4–O2; reaction energy -5 ± 3 kJ/mol, activation energy 196 ± 3 kJ/mol

C=N[CH2:1][C:2](C)(F)[O:3]C=[NH:4] → C(=[O:3])[NH2:4].C=N/[CH:1]=[C:2](\C)F (fragmentation): broken C1–H5, C2–O3; formed N4–H5; reaction energy 13 ± 3 kJ/mol, activation energy 185 ± 3 kJ/mol

C=NC[C:1](F)([CH3:2])[O:3]C=[NH:4] → C(=[O:3])[NH2:4].C=NC[C:1](F)=[CH2:2] (fragmentation): broken C1–O3, C2–H5; formed N4–H5; reaction energy 39 ± 3 kJ/mol, activation energy 234 ± 3 kJ/mol

C=NC[C:1](C)([F:2])[O:3][CH:4]=N → C=NC[C:1](C)=[O:3].N=[CH:4][F:2] (fragmentation): broken C1–F2, O3–C4; formed F2–C4; reaction energy 50 ± 3 kJ/mol, activation energy 245 ± 3 kJ/mol

C=NC[C:1](F)([CH3:2])[O:3]C=N → C=NC[C:1](F)=[CH2:2].N=C[OH:3] (fragmentation): broken C1–O3, C2–H4; formed O3–H4; reaction energy 84 ± 3 kJ/mol, activation energy 292 ± 3 kJ/mol

C=NC[C:1](C)(F)[O:2]C=[NH:3] → C=NC[C:1](C)(F)[NH:3]C=[O:2] ([1,3] shift of a group): broken C1–O2; formed C1–N3; reaction energy -75 ± 3 kJ/mol, activation energy 314 ± 3 kJ/mol

C(/C=[CH:2]\[SiH3:1])=[S:3] → C1=C[S:3][SiH2:1][CH2:2]1 (rearrangement): broken Si1–H4; formed Si1–S3, C2–H4; reaction energy -165 ± 2 kJ/mol, activation energy 136 ± 1 kJ/mol